[R]c1ccc(Cl)[nH]1 ([1,5] hydrogen shift): calculated barriers against R (electronic energies, gas phase; lowest routes found; from a machine-learned potential, ±0.6 kcal/mol)

R = dimethylamino: CN(C)c1ccc(Cl)[nH]1 → CN(C)C1=NC(Cl)C=C1

| R | barrier relative to R = H (kcal/mol) | reaction energy (kcal/mol) |
|---|---|---|
| dimethylamino | -4.3 | 2.6 |
| 4-pyridyl | -0.4 | 14.9 |
| chloromethyl | -0.3 | 14.5 |
| H | 0.0 | 15.9 |
| hydroxymethyl | 1.1 | 12.5 |
| aminomethyl | 2.1 | 14.0 |
(R = H: 51.8 kcal/mol)